Calculated reactions, lowest barriers found (electronic energies, gas phase; reactants and products apart; closed-shell steps only; machine-learned potential)

# CSCC(C=O)CCl

| product | barrier (kJ/mol) | reaction energy (kJ/mol) | kind |
|---|---|---|---|
| C=C(C=O)CSC.Cl | 244 ± 2 | 55 ± 2 | loss of hydrogen chloride |
| CSC/C(=C/O)CCl | 288 ± 2 | 21 ± 2 | [1,3] hydrogen shift |
| C=O.CS/C=C/CCl | 293 ± 2 | 120 ± 2 | loss of formaldehyde |
| CO[C@@H]1SC[C@H]1CCl | 355 ± 2 | 47 ± 2 |  |
| O=CCSCCCCl | 381 ± 2 | -8 ± 2 |  |


# NN.O=C(CS)OO

| product | barrier (kJ/mol) | reaction energy (kJ/mol) | kind |
|---|---|---|---|
| N[NH2+][O-].O=C(O)CS | 60 ± 2 | -64 ± 2 |  |
| NNC(O)(CS)OO | 115 ± 2 | -30 ± 2 | addition |
| NNC(=O)CS.OO | 130 ± 2 | -19 ± 2 |  |


# C#C/C(=C/SNC)CC

| product | barrier (kJ/mol) | reaction energy (kJ/mol) | kind |
|---|---|---|---|
| C#CC(C=S)CC.C=N | 182 ± 3 | 69 ± 3 |  |
| CCC(=C=CNC)C=S | 285 ± 3 | -40 ± 3 | [1,5] shift of a group |
| C#CC(C=S=NC)CC | 322 ± 3 | 95 ± 3 | [1,4] hydrogen shift |


# CC1CP1O.CCC=C=S

| product | barrier (kJ/mol) | reaction energy (kJ/mol) | kind |
|---|---|---|---|
| CC/C=C(\S)CC1CP1O | 199 ± 3 | -108 ± 3 | addition |
| CC[C@@H](C=S)OP1C[C@H]1C | 250 ± 3 | -64 ± 3 | addition |
| CC[C@@H](C=S)OP1C[C@@H]1C | 256 ± 3 | -62 ± 3 | addition |


# O=CC(CC(F)F)C(F)(F)F

| product | barrier (kJ/mol) | reaction energy (kJ/mol) | kind |
|---|---|---|---|
| O/C=C(/CC(F)F)C(F)(F)F | 286 ± 3 | 25 ± 3 | [1,3] hydrogen shift |
| F.O=CC(/C=C/F)C(F)(F)F | 293 ± 3 | 101 ± 3 | loss of hydrogen fluoride |
| F.O=CC(CC(F)F)=C(F)F | 301 ± 3 | 109 ± 3 | loss of hydrogen fluoride |
| F[C@@H]1C[C@H](C(F)(F)F)[C@H](F)O1 | 313 ± 3 | -26 ± 3 |  |
| C=C(F)F.O/C=C/C(F)(F)F | 326 ± 3 | 150 ± 3 |  |
| FC(F)CCC(F)(F)F.[C-]#[O+] | 333 ± 3 | -17 ± 3 | loss of carbon monoxide |
| C=O.FC(F)/C=C/C(F)(F)F | 360 ± 3 | 142 ± 3 | loss of formaldehyde |
| O=CC(F)(F)C(F)CC(F)F | 452 ± 3 | 73 ± 3 |  |


# O=CC(CF)CCCO

| product | barrier (kJ/mol) | reaction energy (kJ/mol) | kind |
|---|---|---|---|
| C=CCC(C=O)CF.O | 301 ± 3 | 46 ± 3 | loss of water |
| C=O.OCC/C=C/CF | 305 ± 3 | 123 ± 3 | loss of formaldehyde |
| O=COCCCCCF | 318 ± 3 | -61 ± 3 |  |
| C=O.OCCC/C=C/F | 327 ± 3 | 127 ± 3 | loss of formaldehyde |
| CCCO.O=C=CCF | 360 ± 3 | 88 ± 3 |  |
| CF.O=C=CCCCO | 372 ± 3 | 100 ± 3 | loss of fluoromethane |
| C=O.CCC(C=O)CF | 391 ± 3 | 73 ± 3 | loss of formaldehyde |
| C=O.FCC1CCCO1 | 427 ± 9 | 77 ± 3 | loss of formaldehyde |